Lowest calculated barriers found (gas phase, no zero-point energy; reactants and products apart; closed-shell steps only; machine-learned potential, ±3 kJ/mol)

CCOBON=C=C=CCO

| product | reaction energy (kJ/mol) | barrier (kJ/mol) | kind |
|---|---|---|---|
| C#C/C=N/OBOCC.C=O | 36 | 170 | loss of formaldehyde |
| C=C=C=C=NOBOCC.O | 75 | 307 | loss of water |
| C=C=C=NOBOCC.C=O | 88 | 381 | loss of formaldehyde |


C#CC(C)(O)O.ClC1N=CS1

| product | reaction energy (kJ/mol) | barrier (kJ/mol) | kind |
|---|---|---|---|
| C=C(C1N=C(Cl)S1)C(C)(O)O | -207 | 143 | addition |